Easiest reactions found, calculated (gas phase, electronic energies; products apart; from a machine-learned potential)

Start: C[C@]1(CO)[C@H](F)[C@@]1(N)F
* CC1(/C(N)=C/F)CO1.F, reaction energy 11.1 ± 0.6 kcal/mol, Ea = 46.7 ± 0.6 kcal/mol
* C=C(C)[C@](N)(F)[C@H](O)F, reaction energy -20.0 ± 0.6 kcal/mol, Ea = 75.3 ± 0.6 kcal/mol
* C=O.C[C@@H]1[C@H](F)[C@@]1(N)F, reaction energy 21.1 ± 0.6 kcal/mol, Ea = 95.7 ± 0.6 kcal/mol

Start: CC1C(=O)OC(P)=C1SP
* CC1C(=O)OC(=P)C1=S.P, reaction energy 27.2 ± 0.7 kcal/mol, Ea = 47.2 ± 0.7 kcal/mol
* C/C(C=O)=C(\SP)C(=O)P, reaction energy 20.3 ± 0.7 kcal/mol, Ea = 56.3 ± 0.7 kcal/mol
* CC(=C=O)C(SP)C(=O)P, reaction energy 22.7 ± 0.7 kcal/mol, Ea = 61.0 ± 0.7 kcal/mol
* CC(C(=O)O)C(=C=P)SP, reaction energy 15.4 ± 0.7 kcal/mol, Ea = 68.4 ± 0.7 kcal/mol
* Cc1c(O)oc(P)c1SP, reaction energy 9.8 ± 0.7 kcal/mol, Ea = 77.4 ± 0.7 kcal/mol
* CC1C=C(P)OC1=O.P=S, reaction energy 19.9 ± 0.7 kcal/mol, Ea = 84.6 ± 2.2 kcal/mol